Retro-[4+2] cycloaddition, calculated reaction energy (electronic energies, gas phase; products apart; closed-shell steps only; from a machine-learned potential)

(reaction energy; kcal/mol)
CC1=C=C[C@H](F)[C@H](ON)N1 | CC#C/C=C/F.N=CON | 3.0 ± 0.7
CC1=CCNOC1(C)N | C=C/C(C)=C(/C)N.N=O | 44.1 ± 2.1
FC1(Br)N=CCCS1 | C=C/N=C(\F)Br.C=S | 42.4 ± 0.6
O=C1N=C(O)CCP1 | C=C(O)N=C=O.C=P | 43.7 ± 0.6